Computed reactions, easiest found (gas phase, no zero-point energy; products apart; closed-shell steps only)

CC1OC=CS1

| product | barrier (kcal/mol) | reaction energy (kcal/mol) | kind |
|---|---|---|---|
| C=CO/C=C\S | 45 ± 1 | +19 ± 1 |  |
| CC1OC[C]S1 | 58 ± 1 | +39 ± 1 | [1,2] hydrogen shift |
| C[C@H]1O[C@@H]1C=S | 65 ± 1 | +20 ± 1 | [1,3] shift of a group |
| C=COCC=S | 72 ± 1 | +21 ± 1 |  |
| C=CSCC=O | 73 ± 1 | +5 ± 1 |  |
| C1=CSCCO1 | 77 ± 1 | 0 ± 1 |  |

COC(=O)[C@H]1O[C@@H]1c1ccncc1

| product | barrier (kcal/mol) | reaction energy (kcal/mol) | kind |
|---|---|---|---|
| COC(=O)C(C=O)c1ccncc1 | 60 ± 2 | -19 ± 1 |  |
| COC(=O)C(=O)/C=C1/C=CN=CC1 | 73 ± 1 | +4 ± 1 |  |
| C=O.O[C][C@H]1O[C@@H]1c1ccncc1 | 106 ± 1 | +82 ± 1 | loss of formaldehyde |